Calculated reactions, lowest barriers found (gas phase, no zero-point energy; relative to separate molecules; products apart, ions in contact; closed-shell steps only; machine-learned potential)

OCC1=NNC(O)OC1
  N/N=C(/CO)COC=O   barrier 38.8 ± 0.6 kcal/mol; energy change -1.9 ± 0.6 kcal/mol
  O=CNN=C(CO)CO   barrier 47.6 ± 0.7 kcal/mol; energy change -0.9 ± 0.6 kcal/mol
  O.OCC1=NN=COC1   barrier 55.2 ± 0.6 kcal/mol; energy change 15.5 ± 0.6 kcal/mol  (loss of water)
  O/C=N/N=C(CO)CO   barrier 63.9 ± 0.6 kcal/mol; energy change 3.3 ± 0.6 kcal/mol
  O/C=C1\COC(O)NN1   barrier 73.2 ± 0.6 kcal/mol; energy change 14.0 ± 0.7 kcal/mol  ([1,3] hydrogen shift)

C1CC2NN2O1.FC(=S)OCCl
  F[C@@]1(OCCl)SOCC[C@H]2NN21   barrier 46.6 ± 2.2 kcal/mol; energy change -24.9 ± 0.8 kcal/mol

C/C(Br)=C(/C)CCl
  C=C(C)C(=C)Br.Cl   barrier 45.5 ± 0.5 kcal/mol; energy change 16.8 ± 0.5 kcal/mol  (loss of hydrogen chloride)
  Br.C=C=C(C)CCl   barrier 64.6 ± 0.5 kcal/mol; energy change 32.2 ± 0.6 kcal/mol  (loss of hydrogen bromide)
  Br.CC1=C(CCl)C1   barrier 100.7 ± 2.1 kcal/mol; energy change 49.9 ± 0.5 kcal/mol  (loss of hydrogen bromide)

C=NOOC.CC1=CNC1=S
  COONCC1(C)C=NC1=S   barrier 24.6 ± 0.8 kcal/mol; energy change -22.9 ± 0.8 kcal/mol  (addition)

C[C@@H]1OC[C@H]1CCl
  C=CC(CO)CCl   barrier 64.1 ± 0.5 kcal/mol; energy change -5.3 ± 0.5 kcal/mol
  C=C1COC1C.Cl   barrier 64.7 ± 0.5 kcal/mol; energy change 20.8 ± 0.5 kcal/mol  (loss of hydrogen chloride)
  C/C=C/CCl.C=O   barrier 65.7 ± 2.1 kcal/mol; energy change 12.4 ± 0.5 kcal/mol  (retro-[2+2] cycloaddition)
  C[C@H]1C[C@H](Cl)CO1   barrier 67.7 ± 0.5 kcal/mol; energy change -18.4 ± 0.5 kcal/mol
  C=C1C[OH+]C1C.[Cl-]   barrier 82.1 ± 0.5 kcal/mol; energy change 58.3 ± 0.5 kcal/mol  (loss of chloride)
  CC1[OH+]C[C-]1CCl   barrier 87.2 ± 0.5 kcal/mol; energy change 83.6 ± 0.5 kcal/mol  (hydrogen shift)
  C/C=C(/CO)CCl   barrier 87.6 ± 0.5 kcal/mol; energy change -7.5 ± 0.5 kcal/mol

O[C@@H]1N[C@@H]1[C@H]1CO1
  O/C=[NH+]/[CH-]C1CO1   barrier 43.8 ± 0.5 kcal/mol; energy change 26.6 ± 0.5 kcal/mol  (ring opening)
  O=CN/C=C/CO   barrier 44.1 ± 0.5 kcal/mol; energy change -44.5 ± 0.5 kcal/mol
  N[C@@H](C=O)[C@H]1CO1   barrier 44.6 ± 0.5 kcal/mol; energy change -17.0 ± 0.5 kcal/mol

C/C=C(\CN)OC
  C=CC(=C)OC.N   barrier 62.4 ± 0.5 kcal/mol; energy change 11.4 ± 0.5 kcal/mol  (loss of ammonia)
  CCC1(OC)CN1   barrier 73.2 ± 0.5 kcal/mol; energy change 10.4 ± 0.5 kcal/mol
  C=C(OC)C(C)N   barrier 75.9 ± 2.1 kcal/mol; energy change -3.3 ± 0.5 kcal/mol  ([1,3] shift of a group)

CCCCC(C)NCC
  C/C=N\CC.CCCC   barrier 104.5 ± 0.6 kcal/mol; energy change 17.8 ± 0.6 kcal/mol

CC1=C(Br)CS1.O[C@@]1(F)[C@@H]2C[C@@H]21
  CC1=C(Br)C[S+]1C1CC=C1[O-].F   barrier 32.7 ± 0.8 kcal/mol; energy change 13.8 ± 0.8 kcal/mol
  C[C@@]1(O[C@@]2(F)[C@@H]3C[C@@H]32)SC[C@H]1Br   barrier 39.5 ± 0.9 kcal/mol; energy change -16.3 ± 0.8 kcal/mol  (addition)
  C[C@@H]1SC[C@@]1(Br)O[C@@]1(F)[C@@H]2C[C@@H]21   barrier 55.0 ± 0.8 kcal/mol; energy change -16.5 ± 0.8 kcal/mol  (addition)

C=C=C(C)NC(C)OC
  CC#CC.COC(C)=N   barrier 45.5 ± 0.6 kcal/mol; energy change 0.0 ± 0.6 kcal/mol
  C=CC(C)=N.C=COC   barrier 53.2 ± 0.7 kcal/mol; energy change 2.9 ± 0.6 kcal/mol
  COC(C)N1C(C)=C1C   barrier 69.0 ± 0.7 kcal/mol; energy change 30.8 ± 0.6 kcal/mol
  C=C=C(C)N.C=COC   barrier 81.3 ± 0.6 kcal/mol; energy change 21.5 ± 0.6 kcal/mol
  C.C=C=C(C)/N=C/OC   barrier 96.3 ± 0.7 kcal/mol; energy change 8.5 ± 0.6 kcal/mol  (loss of methane)

C/C(=C/O)C(N)O
  C/C(C=O)=C\O.N   barrier 29.7 ± 0.5 kcal/mol; energy change 6.4 ± 0.5 kcal/mol  (loss of ammonia)
  C/C(C=O)=C/N.O   barrier 30.1 ± 0.5 kcal/mol; energy change -0.4 ± 0.5 kcal/mol  (loss of water)
  C/C(C=O)=C/O.N   barrier 34.8 ± 0.5 kcal/mol; energy change 2.7 ± 0.5 kcal/mol  (loss of ammonia)
  C/C(C=N)=C/O.O   barrier 53.4 ± 0.5 kcal/mol; energy change 4.7 ± 0.5 kcal/mol  (loss of water)
  C/C(C=O)=C(\N)O.[H][H]   barrier 61.9 ± 0.5 kcal/mol; energy change 19.6 ± 0.5 kcal/mol  (loss of hydrogen)

CC[C@@H]1N[C@@H]1OC(F)(F)F
  CCC1C=N1.OC(F)(F)F   barrier 53.4 ± 0.7 kcal/mol; energy change 23.5 ± 0.7 kcal/mol
  CCC/N=C/OC(F)(F)F   barrier 63.1 ± 0.7 kcal/mol; energy change -13.5 ± 0.7 kcal/mol